Loss of hydrogen sulfide, calculated (gas phase, electronic energies; closed-shell steps only)

(barrier; kJ/mol)
- FC1=C(Br)CCN1S → FC1=NCC=C1Br.S: 161 ± 9
- CO[C@H](C)C[C@H](N)S → COC(C)/C=C/N.S: 210 ± 2
- C=C(N)C(C)(S)CC → C=C(N)/C(C)=C/C.S: 243 ± 3
- SC1(Cl)CNC1 → ClC1=CNC1.S: 309 ± 9
- C[C@H](CS)[C@@H](O)F → C=C(C)C(O)F.S: 319 ± 2
- C[C@]1(S)CC[C@@H]1S → CC1(S)C=CC1.S: 323 ± 2